Computed reactions, easiest found (electronic energies, gas phase; products apart, ions in contact; closed-shell steps only; machine-learned potential)

From CC1CN(C)C=C1N

| product | barrier (kcal/mol) | reaction energy (kcal/mol) |
|---|---|---|
| CC1CN(C)CC1=N | 74.2 ± 0.6 | -3.1 ± 0.6 |
| CCCN(C)C=C=N | 104.8 ± 0.6 | +27.3 ± 0.6 |
| CC.NC1=CCN=C1 | 105.9 ± 2.1 | +5.9 ± 0.6 |

From NC(Cl)C#CC1(O)CC1

| product | barrier (kcal/mol) | reaction energy (kcal/mol) |
|---|---|---|
| Cl.N=CC#CC1(O)CC1 | 22.8 ± 0.6 | +13.8 ± 0.6 |
| [Cl-].[NH2+]=CC#CC1(O)CC1 | 23.0 ± 0.6 | +6.6 ± 0.6 |
| NC=C=C=C(O)CCCl | 59.5 ± 0.7 | -6.1 ± 0.6 |
| CCC(O)=C=C=C(N)Cl | 67.2 ± 0.6 | -5.8 ± 0.6 |
| NC(Cl)=C=C=C1CC1.O | 74.9 ± 0.6 | +26.2 ± 0.6 |
| NC(Cl)/C=C1/OC12CC2 | 81.8 ± 0.6 | +9.9 ± 0.6 |
| C#CC(N)Cl.O=C1CC1 | 89.1 ± 0.6 | +29.4 ± 0.6 |

From NC1=C(N)C(=O)BCC1

| product | barrier (kcal/mol) | reaction energy (kcal/mol) |
|---|---|---|
| NC1=C2OB2CCC1N | 96.2 ± 0.6 | +41.2 ± 0.6 |

From C/C=C1\CC=CN1C

| product | barrier (kcal/mol) | reaction energy (kcal/mol) |
|---|---|---|
| C/[C-]=C1\CC=C[NH+]1C | 80.0 ± 0.6 | +71.0 ± 0.6 |